Calculated barriers (gas phase, electronic energies; closed-shell steps only; ±0.6 kcal/mol)

From CN[C@@H](C)[C@](C)(O)CO

| product | barrier (kcal/mol) |
|---|---|
| C=CC(C)(O)CO.CN | 74.7 |
| CN/C(C)=C(/C)CO.O | 75.5 |
| C.CNC(C)C(=O)CO | 88.4 |
| CC(=O)CO.CCNC | 90.4 |
| C=O.CN[C@@H](C)[C@H](C)O | 92.5 |
| C[C@@H]1NCC[C@@]1(C)O.O | 100.9 |